[R]C=N with ozone ([3+2] cycloaddition): calculated barriers against R (electronic energies, gas phase; relative to separate molecules; lowest routes found; ±3 kJ/mol)

R = chloromethyl: N=CCCl.O=[O+][O-] → ClCC1NOOO1

R,barrier / kJ/mol,reaction energy / kJ/mol
tert-butyl,37,-115
aminomethyl,37,-120
carbamoyl,48,-95
chloromethyl,56,-105
methoxy,76,-73
hydroxy,79,-79